Lowest calculated barriers found (electronic energies, gas phase)

Start: COC1N[NH+]1[BH2-]C(C)(C)O
  COC(N)NBC(C)(C)O   energy change -62.9 ± 0.7 kcal/mol; barrier 44.3 ± 2.1 kcal/mol